Computed reactions and barriers (gas phase, electronic energies; relative to separate molecules; products apart, ions in contact)

O=S(=O)(CO[O-:1])[CH3:2] → O=S([O-])(CO[OH:1])=[CH2:2] ([1,5] hydrogen shift): broken C2-H3; formed O1-H3; ΔE = 3.8 ± 0.5 kcal/mol   activation energy 6.0 ± 0.5 kcal/mol

CS(=O)(=O)[CH2:1][O:2][O-:3] → CS(=O)(=O)[CH:1]([O-:2])[OH:3] (rearrangement): broken C1-H4, O2-O3; formed C1-O3, O3-H4; ΔE = -77.3 ± 0.5 kcal/mol   activation energy 24.4 ± 0.5 kcal/mol

C[S:4](=O)(=O)[CH2:1][O:2][O-:3] → C[S:4](=O)[O-].[CH:1](=[O:2])[OH:3] (loss of formic acid): broken C1-S4, C1-H5, O2-O3; formed C1-O3, O3-H5; ΔE = -96.7 ± 0.5 kcal/mol   activation energy 24.4 ± 0.5 kcal/mol

C[S:3](=O)(=O)[CH2:1]O[O-:2] → C[S:3](=O)[O-].O1[CH2:1][O:2]1 (fragmentation): broken C1-S3; formed C1-O2; ΔE = -0.7 ± 0.5 kcal/mol   activation energy 47.4 ± 0.6 kcal/mol

O=[S:2](=O)(CO[O-:1])[CH3:3] → O=[S:2]([O-])CO[O:1][CH3:3] ([1,4] shift of a group): broken S2-C3; formed O1-C3; ΔE = -7.5 ± 0.5 kcal/mol   activation energy 56.9 ± 0.9 kcal/mol

CN1[C@@H:2](C#[CH:1])[C@@:3]1(C)[OH:4] → CN([CH:2]=C=[CH2:1])[C:3](C)=[O:4] (rearrangement): broken C2-C3, O4-H5; formed C1-H5; ΔE = -34.4 ± 0.6 kcal/mol   activation energy 30.5 ± 0.6 kcal/mol

C[C@]1(O)[C@@H:2](C#[CH:1])[N:3]1[CH3:4] → CC(O)([CH:2]=C=[CH2:1])[N:3]=[CH2:4] (rearrangement): broken C2-N3, C4-H5; formed C1-H5; ΔE = -15.7 ± 0.6 kcal/mol   activation energy 33.1 ± 0.6 kcal/mol

C#C[C@H:1]1N(C)[C@@:2]1(C)[OH:3] → C#C[CH2:1]N(C)[C:2](C)=[O:3] (rearrangement): broken C1-C2, O3-H4; formed C1-H4; ΔE = -30.1 ± 0.6 kcal/mol   activation energy 37.9 ± 0.6 kcal/mol

C#C[C@@H:1]1N(C)[C@:2]1(C)O → C#C[CH-:1]/[N+](C)=[C:2](/C)O (ring opening): broken C1-C2; ΔE = 13.9 ± 0.6 kcal/mol   activation energy 37.9 ± 0.6 kcal/mol

C#C[C@H]1[N:1](C)[C@@:2]1(C)[OH:3] → C#CC([NH:1]C)[C:2](C)=[O:3] (rearrangement): broken N1-C2, O3-H4; formed N1-H4; ΔE = -16.5 ± 0.6 kcal/mol   activation energy 44.7 ± 0.6 kcal/mol

C#C[C@@H]1[N:1](C)[C@@:2]1(O)[CH3:3] → C#CC([NH:1]C)[C:2](O)=[CH2:3] (rearrangement): broken N1-C2, C3-H4; formed N1-H4; ΔE = -6.5 ± 0.6 kcal/mol   activation energy 68.3 ± 0.6 kcal/mol

C[C:1](F)(C#[N:2])[N:4]=C=[S:3] → C[C:1](F)=C=[N:2][S:3]C#[N:4] ([3,3] sigmatropic shift): broken C1-N4; formed N2-S3; ΔE = 42.0 ± 0.6 kcal/mol   activation energy 46.1 ± 0.6 kcal/mol

N#C[C:2](F)([CH3:1])[N:4]=C=[S:3] → C([SH:3])#[N:4].N#C[C:2](F)=[CH2:1] (fragmentation): broken C1-H5, C2-N4; formed S3-H5; ΔE = 28.1 ± 0.6 kcal/mol   activation energy 50.5 ± 0.6 kcal/mol

N#C[C:2](N=C=S)([CH3:1])[F:3] → N#C[C:2](N=C=S)=[CH2:1].[FH:3] (loss of hydrogen fluoride): broken C1-H4, C2-F3; formed F3-H4; ΔE = 9.7 ± 0.6 kcal/mol   activation energy 62.6 ± 0.6 kcal/mol

F[C:2](N=C=S)([CH3:1])[C:3]#[N:4] → F[C:2]1(N=C=S)[C:3]([CH3:1])=[N:4]1 (rearrangement): broken C1-C2; formed C1-C3, C2-N4; ΔE = 26.6 ± 0.6 kcal/mol   activation energy 88.3 ± 2.1 kcal/mol

F[C:2](N=C=S)([CH3:1])[C:3]#[N:4] → F[C:2](N=C=S)=[CH2:1].[C-:3]#[NH+:4] (fragmentation): broken C1-H5, C2-C3; formed N4-H5; ΔE = 37.5 ± 0.6 kcal/mol   activation energy 99.4 ± 2.1 kcal/mol

CO[C:1]1=[C:2](Cl)N1.C[CH:3](N=C=N)[OH:4] → CO[C@H:1]1N[C@H:2]1Cl.C[C:3](N=C=N)=[O:4] (exchange): broken C3-H5, O4-H6; formed C1-H5, C2-H6; ΔE = -61.4 ± 0.8 kcal/mol   activation energy 12.6 ± 0.9 kcal/mol